Addition, calculated (gas phase, electronic energies; relative to separate molecules; closed-shell steps only)

barrier in kcal/mol
- C=CC(Cl)PO.C=CCCBr → C=C[C@H](Cl)PO[C@H](C)CCBr: 46 ± 1
- C=CC(=C)C.O=C=O → C=C=C(C)CC(=O)O: 60 ± 1
- C=C=C(F)NS.NC1=CCO1 → C=C([C@H]1COC1=N)[C@@H](F)NS: 21 ± 1
- C=CC(C)C=C.CC1C=CPS1 → C=C[C@H](C)[C@H](C)[C@@H]1C=PS[C@H]1C: 25 ± 1
- CC1CC(Br)=N1.N=C=CC1CO1 → C[C@H]1C[C@](Br)([C@@H](C#N)[C@@H]2CO2)N1: 8 ± 1
- CC(=O)O.O=C=O → O=C(O)CC(=O)O: 83 ± 1
- CC(O)(P)CN.N=CC#CN=S → CC(O)(CN)PNC=C=CN=S: 37 ± 2
- CCO.O=C=O → CC(O)C(=O)O: 84 ± 1
- C#CCCNP.C/C=N/CO → C/C=N/CO/C=C/CCNP: 54 ± 1
- CC(N)=C=C=S.F/C(Br)=C\S → CC(=N)C(=C=S)C(F)(Br)CS: 17 ± 1
- CCO.O=C=O → O=COCCO: 98 ± 1
- C=CO.O=C=O → C=COC(=O)O: 48 ± 1
- CO.O=C=O → O=C(O)CO: 82 ± 1
- NN.O=C=O → NNC(=O)O: 38 ± 1
- C=C1CCPO1.FC(Br)C1=CC1 → C[C@]1(C2([C@@H](F)Br)C=C2)CCPO1: 37 ± 1
- CC(=C=S)CF.CCNCSS → C/C(=C\SC(C)NCSS)CF: 26 ± 1
- C=C=NB=O.CCCCF → CCC(CF)/C(C)=N/B=O: 54 ± 1
- C=CN(C)C.O=C=O → [CH2-]/[N+](C)=C\CC(=O)O: 41 ± 1
- C=C(CC)CF.O=C1C=C1CS → C/C=C(/CF)C[C@H]1C(=O)[C@@H]1CS: 27 ± 1
- C#CCCNP.C/C=N/CO → CC(C=C=CCNP)NCO: 30 ± 1
- NCPCF.O=C(O)CS → NCP(CF)OC(O)CS: 59 ± 1